Isomers, calculated energies in kcal/mol (gas phase, electronic energies; best shapes found; ±0.5 kcal/mol)

isomer,energy
CC1(C)CCCN1,0.0
C[C@@H]1CN[C@H](C)C1,1.6
C=CCNC(C)C,19.2
CC(C)N1CC1C,23.4
C=[C-]C[NH2+]C(C)C,85.9